Calculated reactions and barriers (gas phase, no zero-point energy; relative to the pair in contact; products in contact)

reactant: CP(C)CN=C=[NH:1].[NH4+:2]
product: CP(C)CN=C=[NH2+:1].[NH3:2]
bonds: broken N2–H3; formed N1–H3
barrier: 5.4 ± 0.6 kcal/mol
reaction energy: 4.0 ± 0.6 kcal/mol

reactant: CP(C[N:1]=[C:2]=N)[CH3:3].[NH4+:4]
product: CP(C[NH:1][CH:2]=N)[CH2+:3].[NH3:4]
bonds: broken C3–H5, N4–H6; formed N1–H6, C2–H5
barrier: 50.8 ± 0.6 kcal/mol
reaction energy: 26.8 ± 0.6 kcal/mol

reactant: N#CCCN=C=[NH:1].[N-]=[N+]=[N-:2]
product: N#CCCN=C=[N-:1].[N-]=[N+]=[NH:2]
bonds: broken N1–H3; formed H3–N2
barrier: 6.9 ± 0.7 kcal/mol
reaction energy: 2.8 ± 0.7 kcal/mol

reactant: N#CCCN=[C:1]=N.[N-]=[N+]=[N-:2]
product: N#CCC/N=[C:1](/[NH-])[N:2]=[N+]=[N-]
bonds: formed C1–N2
barrier: 21.4 ± 0.7 kcal/mol
reaction energy: 6.7 ± 0.7 kcal/mol

reactant: N#CC[CH2:1][N:2]=C=N.[N-]=[N+]=[N-:3]
product: N#CC[CH2:1][N:3]=[N+]=[N-].[NH-]C#[N:2]
bonds: broken C1–N2; formed C1–N3
barrier: 39.4 ± 0.7 kcal/mol
reaction energy: 10.4 ± 0.7 kcal/mol

reactant: N#C[CH2:2][CH2:1]N=C=N.[N-]=[N+]=[N-:3]
product: N#C[CH2-:2].[N-]=[N+]=[N:3][CH2:1]N=C=N
bonds: broken C1–C2; formed C1–N3
barrier: 69.0 ± 0.7 kcal/mol
reaction energy: 49.7 ± 0.7 kcal/mol

reactant: N=C=NCC(=O)[OH:1].[N-]=[N+]=[N-:2]
product: N=C=NCC(=O)[O-:1].[N-]=[N+]=[NH:2]
bonds: broken O1–H3; formed H3–N2
barrier: 2.4 ± 0.7 kcal/mol
reaction energy: 0.3 ± 0.7 kcal/mol

reactant: O=C(O)CN=C=[NH:1].[N-]=[N+]=[N-:2]
product: O=C(O)CN=C=[N-:1].[N-]=[N+]=[NH:2]
bonds: broken N1–H3; formed H3–N2
barrier: 6.6 ± 0.7 kcal/mol
reaction energy: 6.0 ± 0.7 kcal/mol

reactant: N=[C:1]=NCC(=O)O.[N-]=[N+]=[N-:2]
product: [N-]=[N+]=[N:2]/[C:1]([NH-])=N\CC(=O)O
bonds: formed C1–N2
barrier: 27.9 ± 0.7 kcal/mol
reaction energy: 14.5 ± 0.7 kcal/mol

reactant: N=C=NC[C:1](O)=[O:2].[N+](=[N-:3])=[N-:4]
product: N=C=NC[C:1]1(O)[O:2][N-:4]N=[N:3]1
bonds: formed C1–N3, O2–N4
barrier: 43.9 ± 0.8 kcal/mol
reaction energy: 38.3 ± 0.8 kcal/mol

reactant: CN=[C:1]=[NH:2].[BH4-:3]
product: C/N=[CH:1]/[NH:2][BH3-:3]
bonds: broken B3–H4; formed C1–H4, N2–B3
barrier: 23.2 ± 0.3 kcal/mol
reaction energy: -29.4 ± 0.3 kcal/mol

reactant: CN=C=[NH:1].[BH4-:2]
product: CN=C=[N:1][BH3-:2].[H:3][H:4]
bonds: broken N1–H3, B2–H4; formed N1–B2, H3–H4
barrier: 33.0 ± 0.3 kcal/mol
reaction energy: -10.0 ± 0.3 kcal/mol

reactant: N=C=[N:2][CH3:1].[BH4-:3]
product: [BH3:3].[CH4:1].[NH-]C#[N:2]
bonds: broken C1–N2, B3–H4; formed C1–H4
barrier: 34.1 ± 0.3 kcal/mol
reaction energy: 7.0 ± 0.3 kcal/mol

reactant: C[N:1]=C=N.[BH4-:2]
product: C[N:1]([C-]=N)[BH2:2].[H:3][H:4]
bonds: broken B2–H3, B2–H4; formed N1–B2, H3–H4
barrier: 69.7 ± 2.0 kcal/mol
reaction energy: 19.6 ± 0.4 kcal/mol

reactant: CN=C=[NH:1].[BH4-:2]
product: C/N=[C-]\[NH:1][BH2:2].[H:3][H:4]
bonds: broken B2–H3, B2–H4; formed N1–B2, H3–H4
barrier: 76.0 ± 2.1 kcal/mol
reaction energy: 26.3 ± 0.4 kcal/mol